Loss of formaldehyde, calculated (gas phase, no zero-point energy; products apart; closed-shell steps only)

(barrier, reaction energy; kJ/mol)
CC(O)(C#CBr)CO>>C=O.CC(O)=C=CBr  198 ± 2  49 ± 2
COC(C)=C=C=C=S>>C=O.CC#CC=C=S  227 ± 2  40 ± 2
C/C(OC=O)=C(/N)O>>C=C([O-])C(=[NH2+])O.C=O  304 ± 3  171 ± 2
C#CC(C)(C=O)COC>>C#CC(=C)COC.C=O  334 ± 2  123 ± 2
CSC1OC/C1=N\CO>>C=O.CSC1OCC1=N  211 ± 3  68 ± 3
NC(=O)[C@@H]1CC[C@@H](CO)C1=O>>C=O.NC(=O)C1CCCC1=O  396 ± 3  89 ± 3
CN[C@@H]1OCS[C@H]1C>>C=O.CN[C@@H]1S[C@H]1C  185 ± 2  115 ± 2
COC(Br)(Br)C(C)=O>>C=O.CC(O)=C(Br)Br  281 ± 2  88 ± 2
CCC(C(=S)OC)=C(C)C>>C=O.CCC(=C=S)C(C)C  276 ± 3  120 ± 3
COC(Br)(Br)C(C)=O>>C=O.CC1OC1(Br)Br  387 ± 2  155 ± 2